Isomers, calculated energies in eV (gas phase, electronic energies; best shapes found; from a machine-learned potential)

isomer,energy
COC1=NOC1,0.00
C=C(N=O)OC,0.16 ± 0.09
C=C([O-])[N+](C)=O,0.44 ± 0.09
CON1CC1=O,0.57 ± 0.09

isomer,energy
CC(N)(C=O)C(=S)C=S,0.00
C[C@]1(C=O)N[C@@H](S)C1=S,0.24 ± 0.03
C[C@]1(C=O)[NH2+][C@@H]([S-])C1=S,0.88 ± 0.03